Calculated relative energies of isomers, eV (gas phase, electronic energies; best shapes found)

CBC(C)=C=O < C=C(BC)C=O < CBOC#CC < CC1BCC1=O < CBC1CC1=O < B=C(C)C(C)=O
0.00, 0.61 ± 0.02, 0.65 ± 0.02, 0.88 ± 0.02, 1.34 ± 0.02, 1.39 ± 0.02

---

CCCN(C)C=O < CN1CCCOC1 < C=CCN(C)CO < [CH]N(C)CCCO
0.00, 0.79 ± 0.02, 1.33 ± 0.02, 2.54 ± 0.02

---

C#CPC < CP1=CC=1 < CC1=[PH]=C1
0.00, 0.15 ± 0.01, 0.17 ± 0.01

---

NCCCCOC(=O)Br < NCC(CCO)C(=O)Br < NC[C@H]1CCO[C@H](Br)O1
0.00, 0.24 ± 0.03, 0.50 ± 0.03

---

CPCC(=O)O < CPC=C(O)O < C=C(O)OPC < OC1(O)CPC1 < CP1CC1(O)O
0.00, 0.86 ± 0.02, 0.91 ± 0.02, 1.07 ± 0.02, 1.34 ± 0.02

---

N=C=CC(F)CF < NC(=C=CF)CF < NC(F)=C=CCF < N/C(F)=C1/CC1F < NC#CC(F)CF
0.00, 0.45 ± 0.02, 0.49 ± 0.02, 0.51 ± 0.02, 0.56 ± 0.02